[1,3] hydrogen shift, calculated (electronic energies, gas phase; closed-shell steps only; from a machine-learned potential, ±0.5 kcal/mol)

barrier in kcal/mol
C=C(S)[C@H](C)[C@@H](C)Cl>>CC(=S)[C@H](C)[C@@H](C)Cl  56.0
C#CC/C=C(\C)O>>C#CCCC(C)=O  56.3
C=C(O)CC(F)(F)F>>CC(=O)CC(F)(F)F  59.2
C/C=C(\O)CCC>>CCCC(=O)CC  62.5
CC/C(C)=C(/F)P>>CCC(C)C(F)=P  62.6
CC(Cl)CC(=N)O>>CC(Cl)/C=C(/N)O  72.5